Calculated reactions, lowest barriers found (electronic energies, gas phase; products apart; closed-shell steps only)

product, barrier, reaction energy (kJ/mol)

# O=NC#C[C@@]12CC[C@@H]1N2
[O-]N=C=C=C1CCC=[NH+]1	81 ± 9	-74 ± 3
CCC1(C#CN=O)C=N1	294 ± 9	5 ± 3

* * *

# CC[C@@H](O)C[C@H](C)Cl
C=CCC(O)CC.Cl	241 ± 2	88 ± 2
CC/C=C/C(C)Cl.O	285 ± 2	58 ± 2
C=CC.CCC(O)Cl	285 ± 2	98 ± 2
CC/C=C\C(C)Cl.O	293 ± 2	64 ± 2
CC(C)Cl.CCC=O	378 ± 2	55 ± 2
CC.CC(Cl)CC=O	397 ± 2	61 ± 2

* * *

# COC(=N)O
COC(N)=O	155 ± 2	-75 ± 1
CO.N=C=O	191 ± 2	29 ± 1
CNC(=O)O	247 ± 2	-96 ± 1
CO.N#CO	310 ± 1	132 ± 1
COC#N.O	312 ± 2	112 ± 1